Computed reactions, easiest found (electronic energies, gas phase; reactants and products apart; closed-shell steps only; from a machine-learned potential, ±0.6 kcal/mol)

reaction, barrier, reaction energy (kcal/mol)
C[C@@]1(CN)C[C@@H]2C[C@@]21Cl>>CC1=C(Cl)C(C)(CN)C1  66  -10
C[C@@]1(CN)C[C@@H]2C[C@@]21Cl>>C/C(=C\N)C[C@@H]1C[C@H]1Cl  92  -7
C/C=C\OC(O)C(C)C>>CC(C)C=O.CCC=O  36  4
C/C=C\OC(O)C(C)C>>CC[C@@H]1O[C@H](O)C1(C)C  96  -1
C=NCC(=S)Cl.N[C@@H]1N[C@@H]1SS>>C=NC[C@]1(Cl)S[C@H](N)N[C@@H]1SS  29  -45
C=NCC(=S)Cl.N[C@@H]1N[C@@H]1SS>>C=NC[C@H](Cl)SN[C@@H]1N[C@@H]1SS  49  -11